Computed reactions, easiest found (electronic energies, gas phase; products apart; from a machine-learned potential)

# [O-]c1n[s+]oc1F
- O=C(F)C(=O)N=S: ΔE = -10.0 ± 2.1 kcal/mol, barrier 4.0 ± 2.1 kcal/mol
# C=C(C)[C@@H](C(C)=O)[C@@H](C)N
- C=C(C)[C@@H]1[C@@H](C)N[C@@]1(C)O: ΔE = 13.2 ± 0.7 kcal/mol, barrier 53.4 ± 0.7 kcal/mol
- C=C(C)[C@@H](C(=C)O)[C@@H](C)N: ΔE = 14.4 ± 0.7 kcal/mol, barrier 73.0 ± 0.7 kcal/mol
- C#CC.C/C(O)=C/C(C)N: ΔE = 41.9 ± 0.7 kcal/mol, barrier 77.3 ± 0.7 kcal/mol
- C=C1CO[C@H](C)[C@H]1[C@@H](C)N: ΔE = 9.1 ± 0.7 kcal/mol, barrier 85.9 ± 2.1 kcal/mol
- C.C=C(C)C(=C=O)C(C)N: ΔE = 22.4 ± 0.7 kcal/mol, barrier 91.3 ± 0.7 kcal/mol
# CC1=C(CF)NCNC1
- C=C(C)C(=N)CF.C=N: ΔE = 30.4 ± 0.6 kcal/mol, barrier 53.4 ± 0.7 kcal/mol
- C=N/C(CF)=C(/C)CN: ΔE = 17.7 ± 0.6 kcal/mol, barrier 57.7 ± 0.7 kcal/mol
- C=NCC(C)C(=N)CF: ΔE = 9.1 ± 0.6 kcal/mol, barrier 62.6 ± 0.6 kcal/mol
- C=NC/C(C)=C(\N)CF: ΔE = 12.6 ± 0.6 kcal/mol, barrier 66.4 ± 0.6 kcal/mol
- C=C1NCNC=C1C.F: ΔE = 4.1 ± 0.6 kcal/mol, barrier 72.3 ± 0.7 kcal/mol
- C[C@@]12CNCN[C@@H]1[C@@H]2F: ΔE = 14.7 ± 0.6 kcal/mol, barrier 86.7 ± 0.6 kcal/mol